Easiest reactions found, calculated (electronic energies, gas phase; relative to separate molecules; products apart, ions in contact)

Reactions of CC(=O)Oc1ccc(F)[nH]1

| product | barrier (kcal/mol) | reaction energy (kcal/mol) | kind |
|---|---|---|---|
| CC(=O)OC1C=CC(F)=N1 | 44.7 ± 0.7 | 4.2 ± 0.7 |  |
| CC(=O)OC1=NC(F)C=C1 | 50.3 ± 0.7 | 7.6 ± 0.7 | [1,5] hydrogen shift |
| C=C=O.Oc1ccc(F)[nH]1 | 69.6 ± 0.7 | 36.8 ± 0.7 | loss of ketene |
| CC(=O)[OH+][c-]1ccc(F)n1 | 74.3 ± 0.7 | 59.9 ± 0.7 | [1,3] hydrogen shift |
| C=C(O)Oc1ccc(F)[nH]1 | 77.0 ± 0.7 | 27.9 ± 0.7 | [1,3] hydrogen shift |
| CC(=O)OC1=CC=C=N1.F | 86.1 ± 0.7 | 84.3 ± 2.1 | loss of hydrogen fluoride |


Reactions of CC(=O)C(=O)Cl.O=C1[C@H]2C[C@@]12Cl

| product | barrier (kcal/mol) | reaction energy (kcal/mol) | kind |
|---|---|---|---|
| CC(=O)C(=O)[C@]1(Cl)C[C@H](Cl)C1=O | 27.7 ± 0.8 | -42.5 ± 0.8 |  |
| C=C(O[C@@]1(O)[C@H]2C[C@]21Cl)C(=O)Cl | 31.1 ± 0.9 | -0.8 ± 0.8 | addition |


Reactions of FCc1ccc(S)[nH]1

| product | barrier (kcal/mol) | reaction energy (kcal/mol) | kind |
|---|---|---|---|
| C=C1C=CC(S)=N1.F | 45.8 ± 0.6 | 17.4 ± 0.6 | loss of hydrogen fluoride |
| FCC1=C[C@H]2S[C@H]2N1 | 46.6 ± 0.6 | 18.6 ± 0.6 |  |
| FCC1=NC(S)C=C1 | 51.4 ± 0.6 | 16.8 ± 0.6 | [1,5] hydrogen shift |
| FCC1C=CC(S)=N1 | 51.6 ± 0.6 | 11.6 ± 0.6 | [1,5] hydrogen shift |


Reactions of Cc1ccc(-c2ccco2)[nH]1

| product | barrier (kcal/mol) | reaction energy (kcal/mol) | kind |
|---|---|---|---|
| CC1=NC(c2ccco2)C=C1 | 51.3 ± 0.8 | 17.5 ± 0.8 | [1,5] hydrogen shift |


Reactions of CS(=O)C(Cl)C[S-]

| product | barrier (kcal/mol) | reaction energy (kcal/mol) | kind |
|---|---|---|---|
| CS(=O)C1CS1.[Cl-] | 9.8 ± 0.5 | -13.7 ± 0.5 | loss of chloride |
| C/S([O-])=C(\Cl)CS | 39.5 ± 0.5 | 25.9 ± 0.5 | [1,3] hydrogen shift |
| C/S([O-])=C(/Cl)CS | 40.0 ± 0.5 | 23.6 ± 0.5 | [1,3] hydrogen shift |
| [CH2-][S+](O)C(Cl)C[S-] | 48.4 ± 0.5 | 20.5 ± 0.5 | [1,3] hydrogen shift |


Reactions of C#CCC(Cl)C[S-]

| product | barrier (kcal/mol) | reaction energy (kcal/mol) | kind |
|---|---|---|---|
| [CH-]=C1CC(Cl)CS1 | 17.8 ± 0.5 | 16.9 ± 0.5 | ring closure (ring of 5) |
| ClC1C[C-]=CSC1 | 18.1 ± 0.5 | 14.1 ± 0.5 | ring closure (ring of 6) |
| C#C/C=C/CS.[Cl-] | 24.1 ± 0.5 | -4.5 ± 0.5 | loss of chloride |
| C#C/C=C\CS.[Cl-] | 25.4 ± 0.5 | -5.5 ± 0.5 | loss of chloride |
| [C-]#CCC(Cl)CS | 30.5 ± 0.5 | 26.9 ± 0.5 | [1,6] hydrogen shift |
| C#CC/C=C/S.[Cl-] | 46.2 ± 0.5 | 0.1 ± 0.5 | loss of chloride |
| C#CC[C-](Cl)CS | 48.7 ± 0.5 | 43.5 ± 0.5 | [1,3] hydrogen shift |